[R]C[Si](C)(C)Cl with hydroxyborane: calculated barriers against R (gas phase, no zero-point energy; relative to separate molecules; lowest routes found; machine-learned potential, ±0.7 kcal/mol)

R = difluoromethyl: BO.C[Si](C)(Cl)CC(F)F → C[SiH](C)CC(F)F.OBCl

barrier, kcal/mol
BO.CC(=O)OC[Si](C)(C)Cl → CC(=O)OC[SiH](C)C.OBCl: 31
BO.C[Si](C)(Cl)CC(F)F → C[SiH](C)CC(F)F.OBCl: 30
BO.C[Si](C)(Cl)CF → C[SiH](C)CF.OBCl: 29
BO.CCC[Si](C)(C)Cl → CCC[SiH](C)C.OBCl: 31
BO.C[Si](C)(Cl)CO → C[SiH](C)CO.OBCl: 29